[R]CBr with nitrone: calculated barriers against R (gas phase, electronic energies; relative to separate molecules; lowest routes found)

R = chloromethyl: C=[N+](C)[O-].ClCCBr → CN(CBr)OCCCl

R,barrier / kcal/mol,reaction energy / kcal/mol
methoxy,23.4 ± 0.8,-13.3 ± 0.6
trimethylsilyl,27.9 ± 0.7,-11.4 ± 0.7
isopropenyl,28.3 ± 0.8,-14.4 ± 0.6
2-oxopropyl,28.8 ± 0.8,-13.8 ± 0.7
phenyl,29.7 ± 0.8,-10.6 ± 0.8
2-furyl,30.6 ± 0.8,-13.4 ± 0.8
propargyl,31.2 ± 0.7,-14.8 ± 0.6
4-methoxyphenyl,32.2 ± 1.0,-11.3 ± 1.0
chloromethyl,33.6 ± 0.6,-10.5 ± 0.6
chloro,34.8 ± 0.6,-21.3 ± 0.5
difluoromethyl,39.5 ± 0.7,-15.0 ± 0.6
formyl,44.2 ± 2.1,-10.6 ± 0.6
silyl,46.3 ± 0.5,-8.5 ± 0.5